Reactions found by calculation (gas phase, no zero-point energy; products in contact; ±0.5 kcal/mol)

C[C:2](N)([O-])[CH2:1]C#N → C[C:2](N)=O.N#C[CH2-:1] (dissociation): broken C1–C2; barrier 14.2 kcal/mol, ΔE = -6.7 kcal/mol

CC(N)([CH2:1]C#N)[O-:2] → CC(N)([CH-:1]C#N)[OH:2] ([1,3] hydrogen shift): broken C1–H3; formed O2–H3; barrier 30.1 kcal/mol, ΔE = 7.0 kcal/mol

N#CC[C:1]([O-])([NH2:2])[CH3:3] → N#CC[C:1]([O-])=[NH:2].[CH4:3] (loss of methane): broken C1–C3, N2–H4; formed C3–H4; barrier 38.6 kcal/mol, ΔE = -14.1 kcal/mol

CC(N)([CH2:1][C:3]#N)[O-:2] → CC1(N)[CH2:1][O:2]1.N#[C-:3] (loss of cyanide): broken C1–C3; formed C1–O2; barrier 40.9 kcal/mol, ΔE = 26.8 kcal/mol

N#CCC(N)([O-:1])[CH3:2] → N#CCC(N)([OH:1])[CH2-:2] ([1,3] hydrogen shift): broken C2–H3; formed O1–H3; barrier 44.3 kcal/mol, ΔE = 29.2 kcal/mol

S=C1C([OH:1])CN=[CH:2][S:3]1 → S=C(C1CN=[CH:2][O:1]1)[SH:3] (rearrangement): broken O1–H4, C2–S3; formed O1–C2, S3–H4; barrier 52.4 kcal/mol, ΔE = 1.8 kcal/mol

C1=NCC([OH:1])[C:2](=[S:3])S1 → C1=NC[C@@H]2[O:1][C@:2]2([SH:3])S1 (rearrangement): broken O1–H4; formed O1–C2, S3–H4; barrier 54.8 kcal/mol, ΔE = 22.0 kcal/mol

OC1[CH2:1]N=C[S:2][C:3]1=[S:4] → OC1[CH:1]=N[CH-][S+:2]2[CH:3]1[S:4]2 (rearrangement): broken C1–H5; formed S2–S4, C3–H5; barrier 55.5 kcal/mol, ΔE = 33.9 kcal/mol

S=C1SC=[N:2]CC1[OH:1] → S=C1SC=[NH+:2]CC1[O-:1] ([1,4] hydrogen shift): broken O1–H3; formed N2–H3; barrier 59.3 kcal/mol, ΔE = 44.0 kcal/mol

O[CH:1]1CN=C[S:2][C:3]1=S → O[C:1](C/N=C\[SH:2])=[C:3]=S (rearrangement): broken C1–H4, S2–C3; formed S2–H4; barrier 71.8 kcal/mol, ΔE = 34.3 kcal/mol